Calculated barriers (gas phase, no zero-point energy; closed-shell steps only; from a machine-learned potential, ±0.6 kcal/mol)

NC1C=CO/C1=C/Br
→ N=C/C=C\O/C=C/Br: barrier 69 kcal/mol
→ NC(/C=C/Br)=C/C=O: barrier 82 kcal/mol